[1,3] hydrogen shift, calculated reaction energy (gas phase, electronic energies; closed-shell steps only; machine-learned potential, ±0.6 kcal/mol)

(reaction energy; kcal/mol)
C/N=C(/S)CC1CO1 → CNC(=S)CC1CO1: -17
CN/C(C(=O)S)=C(/C)S → CN/C(C(O)=S)=C(/C)S: 0
C/N=C(/O)CO → CNC(=O)CO: -17
C/N=C(\C)NC(C)=O → CN/C(C)=N/C(C)=O: -2
C/N=C\CNC(C)=O → C/N=C\C/N=C(\C)O: 13
C/N=C(\CNC(C)=O)N(C)C → C/N=C(\C/N=C(\C)O)N(C)C: 14
C/N=C(/CBr)C(N)=O → C/N=C(/CBr)C(=N)O: 12
C/N=C(/C=O)CC(N)=O → C/N=C(/C=O)CC(=N)O: 14
C/N=C(\CCl)CC(=O)O → CN/C(=C/C(=O)O)CCl: -6
C/C=C(\N)N(C)C(C)=O → C/C=C(\[NH-])[NH+](C)C(C)=O: 48
C/N=C(\[SiH3])CCF → CN/C([SiH3])=C/CF: 0
C/N=C(/COC)S(C)(=O)=O → C=S(=O)(O)/C(COC)=N\C: 45
S=C1CCC(Br)O1 → SC1=CCC(Br)O1: 12
C=CCC/C(CC(C)=O)=N/C → C=CCCC(/C=C(/C)O)=N/C: 8
C/N=C/CB(O)O → CN/C=C\B(O)O: 3
C/N=C(\CO)CC(C)(C)C → CN/C(=C\C(C)(C)C)CO: 3
C/N=C(\C)CC1CO1 → CN/C(C)=C/C1CO1: 2
C/N=C(/COC(F)(F)F)C(=O)OC → CN/C(=C/OC(F)(F)F)C(=O)OC: 1
C/N=C(/COC)CC(=O)OC → C/N=C(\C=C(/O)OC)COC: 16
C/N=C(/N)C[Si](C)(C)C → C[N-]/C([NH3+])=C/[Si](C)(C)C: 45
C/C=C/C(N)CS → C/C=[C-]/C([NH3+])CS: 73
C/N=C(\CCC(=O)O)OC(C)=O → C/N=C(\CC=C(O)O)OC(C)=O: 26
C=C(C)OC(=O)C(C)F → C=C(C)O/C(O)=C(/C)F: 24
CC1=C(F)C(C)CNN1 → C=C1[NH2+]NCC(C)[C-]1F: 63
C/N=C(/CCC(=O)O)C(C)C → C/N=C(/CC=C(O)O)C(C)C: 22